Computed reactions, easiest found (gas phase, no zero-point energy; products apart; ±0.8 kcal/mol)

reaction, barrier, reaction energy (kcal/mol)
FC(F)(F)CC(Br)c1ccco1 >> Br.FC(F)(F)/C=C/c1ccco1  45.2  +17.3
FC(F)(F)CC(Br)c1ccco1 >> FC(F)(F)C/C=C1/C=CC(Br)O1  46.9  +8.7
FC(F)(F)CC(Br)c1ccco1 >> Br.FC(F)(F)/C=C\c1ccco1  48.4  +21.4
FC(F)(F)CC(Br)c1ccco1 >> F.FC(F)=CC(Br)c1ccco1  76.0  +31.4
FC(F)(F)CC(Br)c1ccco1 >> FC(F)(F)[C@@H]1[C@H](Br)[C@@]12C=CCO2  85.3  +37.9
FC(F)(F)CC(Br)c1ccco1 >> O/C=C\C=C=C(Br)CC(F)(F)F  86.8  +37.0